Computed reactions, easiest found (electronic energies, gas phase; products apart; from a machine-learned potential, ±0.5 kcal/mol)

product, reaction energy, barrier (kcal/mol)

Start: CC1=C(S)C1C
C/C=C(\C)C=S	-34	46
C/C=C(/C)C=S	-32	46
CCC(C)=C=S	-27	49
C.CC1=CC1=S	8	72